[R]C=C=C with silane (addition): calculated barriers against R (electronic energies, gas phase; relative to separate molecules; lowest routes found; ±0.6 kcal/mol)

R = trifluoromethyl: C=C=CC(F)(F)F.[SiH4] → C/C([SiH3])=C\C(F)(F)F

R,barrier relative to R = H / kcal/mol,reaction energy / kcal/mol
2-furyl,-6.2,-44.0
acetamido,-5.9,-47.6
acetoxy,-5.4,-49.2
fluoro,-5.2,-50.5
trifluoromethyl,-0.8,-42.4
H,0.0,-42.6
allyl,+0.8,-42.5
(R = H: 53.4 kcal/mol)